Loss of propene, calculated barrier (gas phase, no zero-point energy; closed-shell steps only; machine-learned potential)

(barrier; kcal/mol)
C=CCSP | C=CC.P=S | 25 ± 1
CCC1=C[Si@@H]1C[C@H](C)OC | C=CC.CCC1=C[SiH]1OC | 26 ± 1
CCCB(CC)CCN | C=CC.CCBCCN | 33 ± 1
C[C@@H](O)C[Si@@H](C)C=S | C=CC.C[SiH](O)C=S | 38 ± 1
C=C(Br)NCCC | C=CC.CC(=N)Br | 55 ± 1
C=CCC(C)NC=O | C/C=N\C=O.C=CC | 60 ± 1
C=CCC(C)NC=O | C=CC.C=CNC=O | 61 ± 1
CC(C)OCC/C(F)=C/[SiH3] | C=CC.OCC/C(F)=C/[SiH3] | 70 ± 1
CC=C=NC(O)SC(C)C | C=CC.CC=C=NC(O)S | 71 ± 1
CO[C@@H](F)[C@@H](C)N(O)C(C)C | C=CC.CO[C@@H](F)[C@@H](C)NO | 79 ± 1
CC(C)C(=N)CCCl | C=CC.N=CCCCl | 89 ± 2
C=CCC(C)NC=O | C/C=N/C=O.C=CC | 97 ± 1